Calculated reaction path (electronic energies, gas phase; ±0.06 eV)

CP1ONC1(C)C#N → CC(=N)C#N.CP=O (retro-[2+2] cycloaddition)

Reactant (Å):
C 1.49 1.34 1.07
P 0.19 1.38 -0.20
O 0.95 0.66 -1.51
N 0.78 -0.72 -0.99
C -0.39 -0.40 -0.11
C -1.74 -0.62 -0.77
C -0.29 -1.08 1.18
N -0.24 -1.58 2.22
H 2.10 0.43 1.01
H 1.01 1.39 2.05
H 2.12 2.22 0.96
H 0.46 -1.24 -1.80
H -2.54 -0.25 -0.14
H -1.90 -1.68 -0.95
H -1.77 -0.08 -1.72

Transition state (Å), 1.33 eV above it:
C 1.51 1.35 1.07
P 0.21 1.33 -0.20
O 0.87 1.03 -1.58
N 0.81 -0.99 -0.91
C -0.36 -0.44 -0.12
C -1.71 -0.65 -0.79
C -0.34 -1.02 1.22
N -0.34 -1.45 2.30
H 2.14 0.47 0.96
H 1.05 1.35 2.06
H 2.10 2.25 0.95
H 0.41 -1.37 -1.77
H -2.51 -0.22 -0.20
H -1.90 -1.71 -0.93
H -1.70 -0.16 -1.77

Product (Å), at -1.37 eV:
C 2.36 1.99 0.62
P 0.59 2.28 0.25
O 0.44 2.20 -1.22
N 0.11 -0.43 -0.03
C -0.92 -1.15 0.13
C -1.77 -1.78 -0.94
C -1.34 -1.42 1.49
N -1.74 -1.67 2.55
H 2.67 1.03 0.21
H 2.54 2.00 1.70
H 2.93 2.79 0.14
H 0.31 -0.28 -1.02
H -2.79 -1.43 -0.84
H -1.77 -2.86 -0.84
H -1.38 -1.50 -1.92

Changing bonds at start, saddle and product (Å; atoms numbered as listed): P2–C5 1.88, 1.86, 3.75; O3–N4 1.48, 2.13, 2.90


C/C=C(Cl)/C(=C\C)CC → C=C/C(CC)=C(/Cl)CC ([1,5] hydrogen shift)

Reactant (Å):
C -1.76 1.97 1.53
C -0.77 0.97 1.05
C -0.48 0.66 -0.22
Cl -1.35 1.42 -1.54
C 0.50 -0.36 -0.65
C 1.79 -0.29 -0.28
C 2.46 0.78 0.52
C -0.02 -1.48 -1.51
C -1.12 -2.27 -0.82
H -1.30 2.65 2.25
H -2.18 2.55 0.71
H -2.58 1.47 2.05
H -0.21 0.42 1.79
H 2.43 -1.10 -0.61
H 2.76 0.40 1.50
H 3.37 1.10 0.02
H 1.82 1.64 0.67
H -0.40 -1.07 -2.44
H 0.82 -2.13 -1.76
H -1.47 -3.09 -1.45
H -0.77 -2.70 0.12
H -1.98 -1.64 -0.60

Transition state (Å), 1.71 eV above it:
C -1.09 2.58 1.23
C -0.33 1.29 1.08
C -0.62 0.40 0.01
Cl -2.02 0.77 -0.98
C 0.28 -0.55 -0.48
C 1.62 -0.42 -0.11
C 2.10 0.43 0.91
C -0.09 -1.50 -1.58
C -1.03 -2.61 -1.10
H -0.62 3.20 2.00
H -1.12 3.15 0.30
H -2.12 2.40 1.53
H -0.14 0.79 2.02
H 2.33 -0.83 -0.82
H 1.82 0.23 1.94
H 3.14 0.73 0.83
H 1.05 1.37 0.87
H -0.57 -0.96 -2.40
H 0.82 -1.95 -1.97
H -1.28 -3.29 -1.90
H -0.57 -3.18 -0.29
H -1.96 -2.18 -0.72

Product (Å), at 0.13 eV:
C -0.79 2.96 0.65
C -0.43 1.56 1.15
C -0.72 0.50 0.14
Cl -2.41 0.42 -0.31
C 0.14 -0.34 -0.46
C 1.57 -0.39 -0.09
C 2.04 -0.60 1.14
C -0.26 -1.31 -1.54
C -0.62 -2.67 -0.96
H -0.55 3.70 1.41
H -0.23 3.20 -0.25
H -1.85 3.04 0.42
H -0.99 1.35 2.06
H 2.27 -0.33 -0.91
H 1.38 -0.71 1.99
H 3.10 -0.66 1.33
H 0.62 1.52 1.40
H -1.09 -0.91 -2.11
H 0.58 -1.42 -2.23
H -0.87 -3.38 -1.76
H 0.21 -3.09 -0.39
H -1.48 -2.58 -0.30

Bond lengths, start to saddle to product (Å; atoms in order): C7–H17 1.09, 1.42, 2.56; C2–H17 2.70, 1.40, 1.09


C=C=C(Br)SC1(C)ONS1 → C=C=C(Br)SC(C)=O.N=S (retro-[2+2] cycloaddition)

Reactant (Å):
C -1.73 -2.45 0.47
C -0.75 -1.95 -0.23
C 0.21 -1.42 -0.93
Br 1.87 -2.35 -1.12
S 0.04 0.16 -1.68
C 0.42 1.23 -0.24
C 1.81 1.09 0.29
O -0.56 1.09 0.78
N -1.50 2.10 0.28
S -0.22 2.89 -0.67
H -1.82 -2.22 1.52
H -2.47 -3.10 0.02
H 1.95 1.77 1.13
H 2.53 1.32 -0.49
H 1.98 0.06 0.62
H -2.04 1.56 -0.41

Transition state (Å), 1.21 eV above it:
C -1.87 -2.36 0.52
C -0.87 -1.92 -0.19
C 0.11 -1.43 -0.90
Br 1.73 -2.43 -1.09
S 0.03 0.16 -1.63
C 0.45 1.18 -0.11
C 1.92 1.14 0.20
O -0.33 0.92 0.97
N -1.70 2.17 -0.04
S -0.30 2.87 -0.47
H -1.94 -2.12 1.57
H -2.64 -2.98 0.08
H 2.15 1.88 0.98
H 2.52 1.33 -0.69
H 2.16 0.15 0.58
H -1.73 1.23 -0.45

Product (Å), at -1.15 eV:
C -2.69 -1.59 0.03
C -1.43 -1.70 -0.27
C -0.16 -1.77 -0.56
Br 0.77 -3.41 -0.43
S 0.73 -0.35 -1.10
C 1.48 0.14 0.48
C 2.45 1.27 0.31
O 1.22 -0.41 1.51
N -1.95 1.93 -0.52
S -0.91 3.10 -0.61
H -3.01 -1.36 1.04
H -3.45 -1.72 -0.73
H 2.48 1.84 1.23
H 2.18 1.90 -0.53
H 3.44 0.84 0.13
H -1.45 1.04 -0.63

Bond lengths, start to saddle to product (Å; atoms in order): C6–S10 1.82, 1.88, 3.96; O8–N9 1.46, 2.11, 4.43